Calculated relative energies of isomers, kcal/mol (electronic energies, gas phase; best shapes found; from a machine-learned potential, ±0.7 kcal/mol)

| isomer | energy |
|---|---|
| C=CC(C)C(=C)/C=C/CC | 0.0 |
| C=CC(C)/C(C)=C/C1CC1 | 9.0 |
| CC/C=C/[C@@]12CC[C@@H]1[C@@H]2C | 11.2 |
| CC[C@@H]1C=C2C[C@@H](C1)[C@H]2C | 32.6 |

---

| isomer | energy |
|---|---|
| O=C(CCCl)c1cccs1 | 0.0 |
| O=C(CCl)Cc1cccs1 | 5.7 |
| OC(/C=C/Cl)c1cccs1 | 20.9 |
| ClC[C@@H]1O[C@@H]1c1cccs1 | 29.0 |
| Cl/C=C/O/C=C1\CC=CS1 | 48.1 |
| Cl[C@H]1[C@@H]2O[C@@H]2[C@]12C=CCS2 | 58.5 |
| ClC[C@H]1C=C2C=C[C@H](O1)S2 | 81.6 |